Partners for O=C1C=CC(=O)C(c2cccs2)=C1: lowest computed barriers found (gas phase, electronic energies; relative to separate molecules; from a machine-learned potential, ±1.1 kcal/mol)

formonitrile oxide: O=C1C=CC(=O)[C@]2(c3cccs3)C=NO[C@H]12, barrier 13 kcal/mol, ΔE -31 kcal/mol
hydrogen chloride: O=C1C=CC(O)(Cl)C=C1c1cccs1, barrier 20 kcal/mol, ΔE -2 kcal/mol
1,3-butadiene: O=C1C=CC2(CC=CCO2)C(c2cccs2)=C1, barrier 23 kcal/mol, ΔE -18 kcal/mol
silane: O=C1C=CC(=O)C([SiH3])/C1=C1\CC=CS1, barrier 35 kcal/mol, ΔE -13 kcal/mol
formic acid: O=COC1CC(=O)C(c2cccs2)=CC1=O, barrier 37 kcal/mol, ΔE -9 kcal/mol